Hydrogen transfer between molecules, calculated (electronic energies, gas phase; relative to separate molecules; products in contact; closed-shell steps only; machine-learned potential)

(barrier, reaction energy; kcal/mol)
N#CCO.[CH2-][S+](C)C>>C[S+](C)C.N#CC[O-]  -6 ± 1  -16 ± 1
C/N=C1/CC1N.NOC1=C(S)C1>>C/[NH+]=C1/CC1N.NOC1=C([S-])C1  2 ± 1  -1 ± 1
CCNCSC.N=NC1=NC1=O>>CC/[NH+]=C/SC.N/N=C1N=C\1[O-]  20 ± 1  -14 ± 1
CCc1ncnn1OC.O=NC1=NOC1>>C/C=C1\[N-]C=NN1OC.O=NC1=N[OH+]C1  73 ± 2  50 ± 2